Lowest calculated barriers found (gas phase, no zero-point energy; reactants and products apart; closed-shell steps only)

# O=C(Cl)OCCCF

| product | barrier (kcal/mol) | reaction energy (kcal/mol) |
|---|---|---|
| C=CCF.O=C(O)Cl | 49.5 ± 0.6 | +18.4 ± 0.6 |
| C=CCOC(=O)Cl.F | 63.5 ± 0.6 | +14.6 ± 0.6 |
| Cl.O=C1OCCC1F | 73.5 ± 0.6 | +4.7 ± 0.6 |
| FC1(Cl)OCCCO1 | 81.3 ± 0.6 | +8.0 ± 0.6 |

* * *

# NNCC1=CCCN1

| product | barrier (kcal/mol) | reaction energy (kcal/mol) |
|---|---|---|
| C=C1CCCN1.N=N | 46.2 ± 0.6 | +16.9 ± 0.6 |
| NN1CC12CCCN2 | 62.7 ± 0.6 | +12.9 ± 0.6 |
| N.N=CC1=CCCN1 | 65.0 ± 0.6 | -13.0 ± 0.6 |
| N[NH2+]/C=C1/[CH-]CCN1 | 79.1 ± 0.6 | +47.1 ± 0.6 |

* * *

# C=C(C)C#COC#CSNO

| product | barrier (kcal/mol) | reaction energy (kcal/mol) |
|---|---|---|
| C=C(C)C#COC=C=[S+]N[O-] | 26.3 ± 0.8 | +7.0 ± 0.8 |
| C=C(C)C#COC=C=S.N=O | 39.9 ± 0.8 | +3.5 ± 0.8 |
| C=C(C)C(=C=O)C1=[C-][S+]1NO | 49.3 ± 0.8 | -25.7 ± 0.8 |

* * *

# C[C@@](OC=N)(C(=S)S)[C@@H](F)Cl

| product | barrier (kcal/mol) | reaction energy (kcal/mol) |
|---|---|---|
| C[C@@]1([C@@H](F)Cl)O[C@H](N)SC1=S | 24.4 ± 0.8 | -12.8 ± 0.8 |
| C/C(=C(/S)SNC=O)C(F)Cl | 41.9 ± 0.8 | -4.6 ± 0.8 |
| C=C(C(=S)S)C(F)Cl.NC=O | 48.3 ± 0.8 | +0.8 ± 0.8 |
| C/C(C(=S)S)=C(/F)Cl.NC=O | 52.7 ± 0.8 | +2.9 ± 0.8 |

* * *

# O[C@@H]1C[C@@H]2CCC[C@H]1C2

| product | barrier (kcal/mol) | reaction energy (kcal/mol) |
|---|---|---|
| C[C@@H]1CCC[C@H](C=O)C1 | 80.8 ± 0.4 | +1.1 ± 0.4 |
| O=CCC1CCCCC1 | 89.3 ± 0.4 | +2.7 ± 0.4 |
| C[C@@H](O)[C@@H]1CC=CCC1 | 112.2 ± 0.4 | +11.7 ± 0.4 |
| C1=C2CCCC(C1)C2.O | 114.5 ± 0.4 | +44.0 ± 0.4 |

* * *

# CO[C@@]1([C@](C)(N)CBr)C=NO1

| product | barrier (kcal/mol) | reaction energy (kcal/mol) |
|---|---|---|
| CO/C(=C/N=O)C(C)(N)CBr | 29.1 ± 0.8 | +4.9 ± 0.8 |
| C#N.COC(=O)C(C)(N)CBr | 36.7 ± 2.1 | -54.8 ± 0.8 |
| CC(=N)CBr.COC1=CNO1 | 53.9 ± 0.8 | +36.5 ± 0.8 |
| CO/N=C\C(=O)C(C)(N)CBr | 71.6 ± 0.8 | -15.0 ± 0.8 |
| C[C@@H](N=O)C(=O)[C@](C)(N)CBr | 72.5 ± 0.8 | -12.4 ± 0.8 |
| C=C(CBr)C1(OC)C=NO1.N | 76.2 ± 0.8 | +19.5 ± 0.8 |
| [C-]#[N+]O[C@H](OC)[C@](C)(N)CBr | 76.4 ± 0.8 | +19.9 ± 0.8 |

* * *

# C=CC(CN)C(=C)[SiH3]

| product | barrier (kcal/mol) | reaction energy (kcal/mol) |
|---|---|---|
| C=C([SiH3])/C=C/C.C=N | 45.1 ± 0.6 | +15.6 ± 0.6 |
| C=C/C=C(/C)[SiH3].C=N | 45.8 ± 0.6 | +16.9 ± 0.6 |
| C=C[C@@H]1CNC[C@@H]1[SiH3] | 55.8 ± 0.6 | -8.8 ± 0.6 |
| NC[C@@H]1[C@H]2CC[C@@]12[SiH3] | 62.2 ± 2.1 | +7.7 ± 0.6 |
| C#C[SiH3].C/C=C/CN | 62.8 ± 0.6 | +27.3 ± 0.6 |
| C#C.C/C([SiH3])=C/CN | 69.0 ± 0.6 | +37.7 ± 0.6 |

* * *

# C=C(O)[C@@H]1CC[C@@H]1C

| product | barrier (kcal/mol) | reaction energy (kcal/mol) |
|---|---|---|
| C=CCC/C=C(/C)O | 47.9 ± 0.3 | -2.7 ± 0.3 |

* * *

# CC(=O)NCOB(O)O

| product | barrier (kcal/mol) | reaction energy (kcal/mol) |
|---|---|---|
| CC1(O)NCOB(O)O1 | 42.4 ± 0.7 | +12.1 ± 0.6 |
| CC(=O)OB(O)OCN | 53.0 ± 0.6 | +6.3 ± 0.6 |
| CC(=N)OCOB(O)O | 66.2 ± 0.6 | +20.4 ± 0.6 |
| C=N.CC(=O)OB(O)O | 69.4 ± 0.6 | +23.2 ± 0.6 |
| C=C(O)NCOB(O)O | 69.7 ± 0.6 | +28.0 ± 0.6 |
| C.O=C=NCOB(O)O | 92.6 ± 0.6 | +21.0 ± 0.6 |

* * *

# CN1BC1.PNCC=S

| product | barrier (kcal/mol) | reaction energy (kcal/mol) |
|---|---|---|
| CN1BSC(CNP)C1 | 7.0 ± 0.7 | -85.5 ± 0.6 |

* * *

# C=C(C=N)[C@@H](C[C@@H](C)F)NC

| product | barrier (kcal/mol) | reaction energy (kcal/mol) |
|---|---|---|
| C/N=C/CC(C)F.C=C=CN | 53.2 ± 0.8 | +36.6 ± 0.8 |
| C/C(C=N)=C/CC(C)F.C=N | 55.5 ± 0.8 | +16.1 ± 0.8 |
| C=CCC(NC)C(=C)C=N.F | 65.0 ± 0.8 | +15.7 ± 0.8 |
| C=C(C=N)/C=C/C(C)F.CN | 69.9 ± 0.8 | +18.5 ± 0.8 |

* * *

# C[C@@H]1CC=NC[C@]1(C)N

| product | barrier (kcal/mol) | reaction energy (kcal/mol) |
|---|---|---|
| C.CC1CC=NCC1=N | 87.4 ± 2.1 | +15.1 ± 0.6 |
| CCC/C=N\CC(C)=N | 103.3 ± 0.6 | +15.1 ± 0.6 |